Calculated barriers (gas phase, no zero-point energy; from a machine-learned potential)

CCOC#C[CH:1]([OH:2])[Cl:3] → CCOC#C[CH:1]=[O:2].[ClH:3] (loss of hydrogen chloride): broken C1–Cl3, O2–H4; formed Cl3–H4; activation energy 27 ± 1 kcal/mol

OC(Cl)[C:4]#C[O:3][CH2:2][CH3:1] → OC(Cl)[CH:4]=C=[O:3].[CH2:1]=[CH2:2] (loss of ethylene): broken C1–H5, C2–O3; formed C4–H5; activation energy 33 ± 1 kcal/mol

CCO[C:1]#C[CH:2](Cl)[OH:3] → CCO[C:1](=C=[CH:2]Cl)[OH:3] ([1,3] shift of a group): broken C2–O3; formed C1–O3; activation energy 61 ± 1 kcal/mol

CCOC#[C:1][CH:2](Cl)[OH:3] → CCOC#[CH:1].Cl[CH:2]=[O:3] (fragmentation): broken C1–C2, O3–H4; formed C1–H4; activation energy 66 ± 1 kcal/mol

* * *

C(c1cccc[cH:1]1)=[SH+:2] → C1=C[C+](C=[S:2])[CH2:1]C=C1 ([1,4] hydrogen shift): broken S2–H3; formed C1–H3; activation energy 37 ± 1 kcal/mol

C([c:1]1ccccc1)=[SH+:2] → C1=C[CH:1](C=[S:2])C=C[CH+]1 (rearrangement): broken S2–H3; formed C1–H3; activation energy 61 ± 2 kcal/mol

c1ccc([CH:1]=[SH+:2])cc1 → c1ccc([C:1][SH2+:2])cc1 ([1,2] hydrogen shift): broken C1–H3; formed S2–H3; activation energy 95 ± 1 kcal/mol